Computed reactions and their energies (gas phase, no zero-point energy; reactants and products apart; from a machine-learned potential)

C=C[P:1]1C[C:2]1=O.CN1C[N:3]1CS → C=C[P-:1]C[C:2](=O)[N+:3]1(CS)CN1C (two become one): broken P1–C2; formed C2–N3; ΔE 15 ± 4 kJ/mol

C=C[P:1]1C[C:2]1=O.SC[N:5]1C[N:4]1[CH3:3] → C=C[PH:1]C[C:2](=O)[N:5](CS)C[N:4]=[CH2:3] (two become one): broken P1–C2, C3–H6, N4–N5; formed P1–H6, C2–N5; ΔE -323 ± 4 kJ/mol

C=C[P:1]1C(=[O:3])[CH2:2]1.CN1C[N:4]1C[SH:5] → C=C[P:1](C(=[CH2:2])[OH:3])[N+:4]1(C[S-:5])CN1C (two become one): broken P1–C2, S5–H6; formed P1–N4, O3–H6; ΔE -48 ± 4 kJ/mol

C=CP1C[C:1]1=[O:2].CN1CN1C[SH:3] → C=CP1C[C:1]1([OH:2])[S:3]CN1CN1C (addition): broken S3–H4; formed C1–S3, O2–H4; ΔE -122 ± 4 kJ/mol

CN1CN1C[SH:3].O=C1CP1[CH:2]=[CH2:1] → CN1CN1C[S:3][CH:2](P1CC1=O)[CH3:1] (addition): broken S3–H4; formed C1–H4, C2–S3; ΔE -97 ± 4 kJ/mol

NCC1(Cl)C[SiH2][NH:1]C1=[O:2] → NCC1(Cl)C[SiH2][N:1]=C1[OH:2] ([1,3] hydrogen shift): broken N1–H3; formed O2–H3; ΔE 67 ± 3 kJ/mol

N[CH2:1][C:2]1([Cl:3])C[SiH2]NC1=O → N/[CH:1]=[C:2]1\C[SiH2]NC1=O.[ClH:3] (loss of hydrogen chloride): broken C1–H4, C2–Cl3; formed Cl3–H4; ΔE 36 ± 3 kJ/mol

Cl[C:3]1([CH2:2][NH2:1])C[SiH2]NC1=[O:4] → Cl[C:3]1=C([OH:4])N[SiH2]C1.[NH:1]=[CH2:2] (fragmentation): broken N1–H5, C2–C3; formed O4–H5; ΔE 205 ± 3 kJ/mol

NCC1(Cl)C[SiH2:1][NH:2][C:3]1=O → NCC(Cl)(C[SiH:1]=[NH:2])[CH:3]=O (rearrangement): broken Si1–H4, N2–C3; formed C3–H4; ΔE 236 ± 3 kJ/mol

NC[C:1]1(Cl)C[SiH2][NH:2][C:3]1=O → NC[CH:1](Cl)C[SiH2][N:2]=[C:3]=O (rearrangement): broken C1–C3, N2–H4; formed C1–H4; ΔE -5 ± 3 kJ/mol

C[C@H]([C@@H](C)Cl)[C@@H:2]([O:1]C)[OH:3] → C[C@H]([C@@H](C)Cl)[CH:2]=[O:3].C[OH:1] (loss of methanol): broken O1–C2, O3–H4; formed O1–H4; ΔE 63 ± 3 kJ/mol

CO[C@@H](O)[C@H:1](C)[C@@H:2](C)[Cl:3] → COC(O)/[C:1](C)=[CH:2]/C.[ClH:3] (loss of hydrogen chloride): broken C1–H4, C2–Cl3; formed Cl3–H4; ΔE 83 ± 3 kJ/mol

CO[C@@H:1]([OH:2])[C@H:3](C)[C@@H](C)Cl → CO/[CH:1]=[C:3](/C)C(C)Cl.[OH2:2] (loss of water): broken C1–O2, C3–H4; formed O2–H4; ΔE 75 ± 3 kJ/mol

C[C@@H](Cl)[C@H:3]([C@H:2](O)[O:1]C)[CH3:4] → C[C@@H](Cl)[C@H:3]([O:1]C)[C@@H:2](O)[CH3:4] (rearrangement): broken O1–C2, C3–C4; formed O1–C3, C2–C4; ΔE 37 ± 3 kJ/mol

C[N:2](C#[CH:1])[CH2:3][NH2:4] → C[N:2]=C=[CH2:1].[CH2:3]=[NH:4] (fragmentation): broken N2–C3, N4–H5; formed C1–H5; ΔE 24 ± 2 kJ/mol

C[N:2](C#[CH:1])[CH2:3]N → C[N:2]=C=[CH:1][CH2:3]N ([1,3] shift of a group): broken N2–C3; formed C1–C3; ΔE -66 ± 2 kJ/mol

C#C[N:1](C)[CH2:2][NH2:3] → C#C[NH:1]C.[CH2:2]=[NH:3] (fragmentation): broken N1–C2, N3–H4; formed N1–H4; ΔE 91 ± 2 kJ/mol

CN(C[NH2:3])[C:2]#[CH:1] → CN1C[NH:3][C:2]1=[CH2:1] (rearrangement): broken N3–H4; formed C1–H4, C2–N3; ΔE -51 ± 2 kJ/mol

C=CC(C)C(SO[OH:2])=[CH2:1] → C=CC(C)/C(=[S+]/O[O-:2])[CH3:1] ([1,5] hydrogen shift): broken O2–H3; formed C1–H3; ΔE 153 ± 3 kJ/mol

C[C:1](=[OH+])O[B-:2](F)(F)[F:3] → C[C:1](O)(O[B:2](F)F)[F:3] ([1,3] shift of a group): broken B2–F3; formed C1–F3; ΔE 88 ± 2 kJ/mol

[OH+]=C([CH3:1])[O:2][B-:3](F)(F)F → F[B:3](F)F.OC(=[CH2:1])[OH:2] (fragmentation): broken C1–H4, O2–B3; formed O2–H4; ΔE 174 ± 2 kJ/mol

F[B-:5](F)(F)[O:3][C:2]([CH3:1])=[OH+:4] → F[B:5](F)F.[CH2:1]=[C:2]=[O:3].[OH2:4] (fragmentation): broken C1–H6, C2–O4, O3–B5; formed O4–H6; ΔE 217 ± 2 kJ/mol

C=C[C:3](NN)([N:2]=C=[CH2:1])[NH2:4] → C([CH3:1])#[N:2].C=C[C:3](NN)=[NH:4] (fragmentation): broken N2–C3, N4–H5; formed C1–H5; ΔE -94 ± 3 kJ/mol

C=C[C:3](N)([N:2]=C=[CH2:1])[NH:4]N → C([CH3:1])#[N:2].C=C/[C:3](N)=[N:4]/N (fragmentation): broken N2–C3, N4–H5; formed C1–H5; ΔE -118 ± 3 kJ/mol

C=[CH:4][C:3](N)(NN)[N:2]=C=[CH2:1] → C([CH3:1])#[N:2].C=[C:4]=[C:3](N)NN (fragmentation): broken N2–C3, C4–H5; formed C1–H5; ΔE 15 ± 3 kJ/mol

C=C=NC(C=C)([NH2:1])[NH:2]N → C=C=NC(C=C)([NH3+:1])[N-:2]N ([1,3] hydrogen shift): broken N2–H3; formed N1–H3; ΔE 210 ± 3 kJ/mol

C=C[C:3]([N:2]=C=[CH2:1])([NH2:4])[NH:5]N → C([CH3:1])#[N:2].C=C/[C:3]([NH2:4])=[N:5]\N (fragmentation): broken N2–C3, N4–H6, N5–H7; formed C1–H6, N4–H7; ΔE -100 ± 3 kJ/mol

C=[CH:3][C:2](N)(N=C=[CH2:1])NN → C=[CH2:3].NN/[C:2](N)=N/C#[CH:1] (loss of ethylene): broken C1–H4, C2–C3; formed C3–H4; ΔE 57 ± 3 kJ/mol

CCC(CS)(C[NH2:1])O[CH:2]=[O:3] → CC[C@]1(CS)C[NH:1][C@@H:2]([OH:3])O1 (rearrangement): broken N1–H4; formed N1–C2, O3–H4; ΔE -1 ± 3 kJ/mol

CCC(CN)(C[SH:1])O[CH:2]=[O:3] → CC[C@@]1(CN)C[S:1][C@H:2]([OH:3])O1 (rearrangement): broken S1–H4; formed S1–C2, O3–H4; ΔE -12 ± 3 kJ/mol

CC[C:1](CS)([CH2:2]N)[O:3]C=[O:4] → C(=[O:3])[OH:4].CC/[C:1](CS)=[CH:2]\N (loss of formic acid): broken C1–O3, C2–H5; formed O4–H5; ΔE 33 ± 3 kJ/mol

CCC(CN)(C[SH:1])[O:2][CH:3]=O → CCC(CN)(C[S:1][CH:3]=O)[OH:2] (rearrangement): broken S1–H4, O2–C3; formed S1–C3, O2–H4; ΔE -9 ± 3 kJ/mol

CC[C:1](CN)(OC=O)[CH2:2][SH:3] → CC[CH:1](CN)OC=O.[CH2:2]=[S:3] (fragmentation): broken C1–C2, S3–H4; formed C1–H4; ΔE 103 ± 3 kJ/mol

CC/C(=[C:1](/C)CC)[SH:2] → CCC([CH:1](C)CC)=[S:2] (rearrangement): broken S2–H3; formed C1–H3; ΔE -11 ± 2 kJ/mol

CC/C(C)=[C:1](/[SH:2])[CH2:3]C → CCC(C)=[C:1]=[S:2].C[CH3:3] (loss of ethane): broken C1–C3, S2–H4; formed C3–H4; ΔE 98 ± 2 kJ/mol

C=C(C1COC1)[C:1](C)([OH:2])[OH:3] → C=C(C1COC1)[C:1](C)=[O:2].[OH2:3] (loss of water): broken C1–O3, O2–H4; formed O3–H4; ΔE 22 ± 2 kJ/mol

C=C(C(C)(O)O)[CH:1]1[CH2:2][O:3][CH2:4]1 → C=C(C(C)(O)O)[CH:1]=[CH2:4].[CH2:2]=[O:3] (retro-[2+2] cycloaddition): broken C1–C2, O3–C4; ΔE 31 ± 2 kJ/mol

C=C(C1COC1)[C:1](O)([CH3:2])[OH:3] → C=C(C1COC1)[C:1](O)=[O:3].[CH4:2] (loss of methane): broken C1–C2, O3–H4; formed C2–H4; ΔE -20 ± 2 kJ/mol

C=C(C(C)(O)O)[CH:1]1C[O:3][CH2:2]1 → C=C(C(C)(O)O)[C:1](C[OH:3])=[CH2:2] (rearrangement): broken C1–H4, C2–O3; formed O3–H4; ΔE -46 ± 2 kJ/mol

BrC/C(=N/C#[CH:1])[SH:2] → BrCC(N=C=[CH2:1])=[S:2] ([1,5] hydrogen shift): broken S2–H3; formed C1–H3; ΔE -40 ± 2 kJ/mol

C#C/[N:1]=C(\S)[CH2:2]Br → C#C[NH:1]/C(S)=[CH:2]/Br ([1,3] hydrogen shift): broken C2–H3; formed N1–H3; ΔE 51 ± 2 kJ/mol

CC#CC(/C(F)=C(/C)C=[O:2])=[CH2:1] → CC#CC1=C(F)C(C)=C[O:2][CH2:1]1 (ring closure (ring of 6)): formed C1–O2; ΔE -15 ± 3 kJ/mol

C=C(/C(F)=C(/C)[CH:3]=O)[C:1]#[C:2]C → C=C1C(F)=C(C)[C:3](=O)/[C:1]1=[CH:2]/C (rearrangement): broken C3–H4; formed C1–C3, C2–H4; ΔE -173 ± 3 kJ/mol

C/C(=C(\F)C(C#[C:2]C)=[CH2:1])[CH:3]=[O:4] → CC1=C(F)C2=C=[C:2](C)[O:4][CH:3]1[CH2:1]2 (rearrangement): formed C1–C3, C2–O4; ΔE 149 ± 3 kJ/mol